Partners for CP(C)C=O: lowest computed barriers found (gas phase, no zero-point energy; reactants and products apart; closed-shell steps only; machine-learned potential, ±0.6 kcal/mol)

- ozone → CP1(C)(C=O)OOO1 (barrier -2.5 kcal/mol, reaction energy -59.4 kcal/mol)
- vinyl alcohol → CP(C)C(O)CC=O (barrier 13.3 kcal/mol, reaction energy -25.5 kcal/mol)
- 1-methoxybutadiene → CO[C@H]1C=CC[C@H](P(C)C)O1 (barrier 21.8 kcal/mol, reaction energy -29.6 kcal/mol)
- furan → CP(C)[C@H]1O[C@H]2C=C[C@@H]1O2 (barrier 26.8 kcal/mol, reaction energy 3.0 kcal/mol)
- hydrogen sulfide → C[PH](C)(S)C=O (barrier 27.2 kcal/mol, reaction energy 15.5 kcal/mol)
- 1,3-butadiene → CP(C)C1CC=CCO1 (barrier 27.6 kcal/mol, reaction energy -24.2 kcal/mol)
- imidazole → CP(C)[C@H]1O[C@@H]2C=N[C@H]1N2 (barrier 28.4 kcal/mol, reaction energy 10.1 kcal/mol)
- pyridine → CP(C)[C@H]1O[C@H]2C=C[C@@H]1C=N2 (barrier 33.3 kcal/mol, reaction energy 14.0 kcal/mol)
- methyl vinyl ether → COCCC(=O)P(C)C (barrier 41.0 kcal/mol, reaction energy -27.0 kcal/mol)
- dimethylamine → CN(C)C=O.CPC (barrier 41.6 kcal/mol, reaction energy -16.2 kcal/mol)
- 2-methoxybutadiene → C=CC(CC(=O)P(C)C)OC (barrier 42.2 kcal/mol, reaction energy -23.1 kcal/mol)
- hydrogen cyanide → [C-]#[N+]C(O)P(C)C (barrier 52.1 kcal/mol, reaction energy 1.7 kcal/mol)
- trimethylphosphine → CC(OP(C)C)P(C)C (barrier 81.3 kcal/mol, reaction energy -24.1 kcal/mol)